Computed reactions, easiest found (gas phase, no zero-point energy; reactants and products apart; closed-shell steps only)

reaction, barrier, reaction energy (kJ/mol)
COCC(=C=S)C(C)(F)NS >> COC[C@H]1[C]SSN[C@]1(C)F  184 ± 9  67 ± 3
COCC(=C=S)C(C)(F)NS >> COCC(=C=S)/C(C)=N/S.F  201 ± 3  27 ± 3
COCC(=C=S)C(C)(F)NS >> C=C(C=S)C(C)(F)NS.C=O  213 ± 3  31 ± 3
COCC(=C=S)C(C)(F)NS >> C.COCC(=C=S)/C(F)=N\S  433 ± 3  72 ± 3
CC1CC1=C=CS >> C=CCC#CCS  178 ± 2  -51 ± 2
CC1CC1=C=CS >> CC1C/C1=C\C=S  199 ± 2  -72 ± 2
CC1CC1=C=CS >> CC1C/C1=C/C=S  200 ± 2  -72 ± 2
CC1CC1=C=CS >> CCCC#CC=S  205 ± 9  -77 ± 2
CC1CC1=C=CS >> CC(C)C#CC=S  206 ± 2  -80 ± 2
CC1CC1=C=CS >> C[C@H]1C[C@@H]1C1=CS1  218 ± 9  22 ± 2
O=C1CCC=C(CS)S1 >> O=C1CCCC2(CS2)S1  215 ± 3  2 ± 3
O=C1CCC=C(CS)S1 >> O=C=CC/C=C(\S)CS  267 ± 3  124 ± 3
O=C1CCC=C(CS)S1 >> C=C=O.C=CC(=S)CS  271 ± 3  203 ± 3
O=C1CCC=C(CS)S1 >> O=C=CCCC(=S)CS  279 ± 3  112 ± 3
O=C1CCC=C(CS)S1 >> O=CC/C=C\C(=S)CS  291 ± 3  115 ± 3
O=C1CCC=C(CS)S1 >> OC1=CCC=C(CS)S1  292 ± 3  72 ± 3
C=NCSN.FCS >> NSCNCSCF  89 ± 2  -89 ± 2
C#CN1C=C=CC(N)(O)O1 >> C#C/C=N/C#C.NC(=O)O  57 ± 3  -268 ± 3
NCCC(O)C(=O)O >> O.O=C1NCCC1O  180 ± 2  1 ± 2
NCCC(O)C(=O)O >> NCCC=O.O.[C-]#[O+]  250 ± 2  110 ± 2
NCCC(O)C(=O)O >> C=CC(O)C(=O)O.N  299 ± 2  62 ± 2
NCCC(O)C(=O)O >> NCCC(O)=C(O)O  324 ± 2  83 ± 2
NCCC(O)C(=O)O >> NCCCO.O=C=O  341 ± 2  -26 ± 2
NCCC(O)C(=O)O >> CCN.O=CC(=O)O  402 ± 2  86 ± 2
NCCC(O)C(=O)O >> C=N.CC(O)C(=O)O  451 ± 2  85 ± 2
C/C=C/OC(O)PC >> C/P=C\O.CCC=O  170 ± 2  18 ± 2
C/C=C/OC(O)PC >> C/C=C/O.CPC=O  193 ± 2  36 ± 2
C/C=C/OC(O)PC >> C/C=C/O.C/P=C\O  230 ± 2  55 ± 2
COC1(CN)COC(=S)CO1 >> CO/C(=C/N)COC(=S)CO  278 ± 3  48 ± 3
COC1(CN)COC(=S)CO1 >> CO.NCC1=COC(=S)CO1  289 ± 3  84 ± 3
COC1(CN)COC(=S)CO1 >> COC(C=O)(CN)OCC=S  306 ± 3  72 ± 3
COC1(CN)COC(=S)CO1 >> CO/C(=C\OC(=S)CO)CN  309 ± 3  66 ± 3
COC1(CN)COC(=S)CO1 >> COC(CN)(CO)OC=C=S  342 ± 3  128 ± 3